Lowest calculated barriers found (electronic energies, gas phase; products apart; closed-shell steps only; machine-learned potential)

reaction, reaction energy, barrier (kcal/mol)
CCC#CC(O)CC>>C=C.CCC=C=CO,+28.2 ± 0.3,59.5 ± 0.3
CCC#CC(O)CC>>CCC=C=C(O)CC,-2.1 ± 0.3,67.3 ± 0.3
CCC#CC(O)CC>>C/C=C/C#CCC.O,+8.6 ± 0.3,70.4 ± 0.3
CCC#CC(O)CC>>CC/C=C1/OC1CC,+5.3 ± 0.3,77.2 ± 0.3
CCC#CC(O)CC>>C#CCC.CCC=O,+14.8 ± 0.3,80.0 ± 0.3
CCC#CC(O)CC>>CC.CCC#CC=O,+14.8 ± 0.3,92.5 ± 0.3
CNO/C=N/C(N)CN>>CNN(C=O)C(N)CN,-29.4 ± 0.6,49.8 ± 2.1
CNO/C=N/C(N)CN>>C=N.NCC(N)/N=C/O,-20.2 ± 0.6,59.4 ± 0.6
CNO/C=N/C(N)CN>>C=N.NCC(N)NC=O,-32.1 ± 0.6,65.1 ± 0.6
CNO/C=N/C(N)CN>>CNO/C=N/C([NH3+])[CH-]N,+67.9 ± 0.6,73.6 ± 0.6
C=NCC(=C)/C(C)=C\Cl>>C#N.C=C(C)/C(C)=C\Cl,-0.1 ± 0.6,44.6 ± 0.6
C=NCC(=C)/C(C)=C\Cl>>C=C1CNCC(Cl)C1=C,-19.1 ± 0.6,46.3 ± 0.6
C=NCC(=C)/C(C)=C\Cl>>C#C/C(C)=C\Cl.C=NC,+35.3 ± 0.6,66.4 ± 0.6
C=NCC(=C)/C(C)=C\Cl>>C=NC/C(C)=C1/CC1Cl,+16.3 ± 0.6,73.9 ± 2.1
CN(OO)SS>>C=[N+]([O-])SS.O,-39.1 ± 0.5,16.9 ± 2.0
CN(OO)SS>>C[NH+](OO)S[S-],+17.9 ± 0.4,34.3 ± 0.4
C[C@@]1(Cl)C[C@H]2NN21>>CC1(Cl)CC=[NH+][N-]1,-17.8 ± 0.5,38.0 ± 2.1
C[C@@H]1CC(CCl)=N[C@H]1ON>>C[C@H]1C=N[C@@H](CCl)C1.N=O,+30.7 ± 2.1,53.6 ± 0.7
C[C@@H]1CC(CCl)=N[C@H]1ON>>C[C@@H]1C/C(=C\Cl)N[C@H]1ON,+2.6 ± 0.7,68.8 ± 0.7
C[C@@H]1CC(CCl)=N[C@H]1ON>>CC1C=N/C(=C\Cl)C1.NO,+22.0 ± 0.7,77.7 ± 0.8
C[C@@H]1CC(CCl)=N[C@H]1ON>>C/C(=C\ON)CC(=N)CCl,+17.1 ± 0.7,98.9 ± 0.7
C=NN/C=C\C(=C)N>>C=N/N=C/C=C(\C)N,-8.9 ± 0.6,21.6 ± 0.6
C=NN/C=C\C(=C)N>>[NH2+]=C1C=CN[N-]CC1,-0.6 ± 0.6,33.1 ± 0.6
C=NN/C=C\C(=C)N>>C#N.C=C(N)CC=N,-11.4 ± 0.6,43.8 ± 0.6
C=NN/C=C\C(=C)N>>C#N.C=C(N)/C=C\N,-13.5 ± 0.6,66.3 ± 0.6
C[C@@H]1N=CC=C[C@@]1(F)P>>CC1C(F)=CC=CN1P,-5.2 ± 0.6,37.2 ± 0.7
C[C@@H]1N=CC=C[C@@]1(F)P>>C/C=N/C=C\C=C(\F)P,+14.5 ± 0.6,38.5 ± 0.6
C[C@@H]1N=CC=C[C@@]1(F)P>>C[C@@H]1NC=C[C@H]2P[C@@]12F,-1.0 ± 0.6,40.7 ± 0.6
C[C@@H]1N=CC=C[C@@]1(F)P>>CC1=NC=CCC1(F)P,-4.0 ± 0.6,41.5 ± 0.6
C[C@@H]1N=CC=C[C@@]1(F)P>>CC1N=CC=CC1=P.F,+2.8 ± 0.6,47.4 ± 0.6
C[C@@H]1N=CC=C[C@@]1(F)P>>C[C@H]1C=CN=C[C@]1(F)P,+0.7 ± 0.6,59.2 ± 0.6